Ring opening, calculated barrier and reaction energy (electronic energies, gas phase; machine-learned potential)

barrier, reaction energy in kcal/mol
CCc1oo[nH][nH]c1O → CCC(=O)/C(O)=[NH+]\N[O-]: 1.5 ± 0.7, -37.3 ± 0.7
O=NC#CC1(Cl)C=C[C]S1 → O=NC#C/C(Cl)=C\C=C=S: 8.4 ± 0.7, -32.4 ± 0.7
FC1=NOC[C@@H]2N[C@@H]12 → FC1=NOCC=[NH+][CH-]1: 9.7 ± 0.6, -35.5 ± 0.6
OC1=CN1 → N=C[C]O: 19.1 ± 0.3, -11.6 ± 0.3
OC1=C2CN2CN1 → C=C1[N-]C[NH+]=C1O: 23.1 ± 0.5, -30.2 ± 0.5
COC1ONC1=S → CO/C=C(\[S-])[NH+]=O: 23.5 ± 2.1, 14.7 ± 2.1
COC1(C)C=C=CN=C1 → C#C/C=N\C=C(/C)OC: 24.1 ± 0.6, -19.2 ± 0.6
C#CC1=CC(N=O)N1CC → C#CC(/C=C/N=O)=N\CC: 26.1 ± 2.1, -20.7 ± 0.7
CC1(CBr)C=C(O)N1 → C/C(=C/C(=N)O)CBr: 26.2 ± 0.6, -24.3 ± 0.6
C=C=C(Br)SC1(C)ONS1 → C=C=C(Br)/[S+]=C(\C)ON[S-]: 36.9 ± 2.1, 29.0 ± 2.1
C[C@@](N)(O)[C@]1(C)CC=N1 → C=C/N=C(\C)C(C)(N)O: 38.9 ± 0.6, -4.4 ± 0.6
O=C=C1CNN1 → N=[NH+]CC#C[O-]: 39.1 ± 2.0, 17.4 ± 0.5
CC1=C(C)C(CC(C)C)C1 → C=C(C)/C(C)=C\CC(C)C: 42.1 ± 0.4, -4.0 ± 0.4
CC[C@@H]1N[C@H]1OC → CC[CH-]/[NH+]=C/OC: 43.1 ± 0.5, 27.5 ± 0.5